Calculated reaction path (gas phase, electronic energies; machine-learned potential, ±0.7 kcal/mol)

C=C=C1COC(=N)[O+]2[BH2-]C12 → B/C=C1\COC(=O)NC1=C

Reactant (Å):
B 0.0 -2.0 0.8
C -0.5 -0.9 -0.3
O 1.0 -1.3 -0.4
C 2.0 -0.4 -0.0
N 3.2 -0.7 -0.1
O 1.7 0.9 0.2
C 0.4 1.1 0.8
C -0.7 0.5 -0.0
C -1.7 1.2 -0.5
C -2.7 1.9 -0.9
H 0.4 -1.6 1.8
H -0.1 -3.1 0.5
H -0.9 -1.3 -1.2
H 3.3 -1.7 -0.4
H 0.3 2.2 0.9
H 0.4 0.7 1.9
H -3.6 1.9 -0.4
H -2.6 2.4 -1.9

Transition state (Å), 21.5 kcal/mol above it:
B 0.1 -1.9 1.1
C -1.0 -1.0 0.3
O 1.2 -1.4 0.0
C 1.4 -0.2 -0.1
N 1.4 0.5 -1.2
O 1.4 0.5 1.1
C 0.1 1.0 1.4
C -0.8 0.4 0.4
C -0.8 1.0 -0.9
C -1.1 1.7 -1.9
H 0.4 -1.6 2.2
H 0.0 -3.1 1.0
H -1.5 -1.4 -0.5
H 1.3 -0.2 -1.9
H 0.0 2.0 1.4
H -0.1 0.6 2.4
H -2.1 2.1 -2.0
H -0.4 1.8 -2.8

Product (Å), at -51.5 kcal/mol:
B -2.0 -1.1 2.0
C -1.5 -0.7 0.5
O 3.5 0.2 -0.7
C 2.4 0.3 -0.4
N 1.4 0.7 -1.2
O 2.0 -0.1 0.9
C 0.7 0.4 1.2
C -0.4 -0.0 0.2
C 0.0 0.4 -1.1
C -0.8 0.5 -2.2
H -1.3 -0.9 2.9
H -3.0 -1.5 2.1
H -2.1 -1.0 -0.3
H 1.8 0.9 -2.2
H 0.7 1.5 1.3
H 0.5 0.0 2.2
H -1.8 0.3 -2.0
H -0.4 0.7 -3.2

Changing bonds at start, saddle and product (Å; atoms numbered as listed): B1–O3 1.72, 1.64, 6.23; C2–O3 1.53, 2.23, 5.26; N5–C9 5.29, 2.23, 1.40


C#CC1CCC(=O)N1 → C#CC1CCC(O)=N1 ([1,3] hydrogen shift)

Reactant (Å):
O 0.0 2.5 1.3
C 0.2 1.5 0.7
N 0.5 0.3 1.2
C 0.4 -0.8 0.3
C 0.7 -0.1 -1.0
C 0.2 1.3 -0.8
C -0.9 -1.5 0.3
C -2.0 -2.0 0.2
H 0.3 0.1 2.2
H 1.2 -1.6 0.5
H 0.3 -0.6 -1.9
H 1.8 -0.0 -1.2
H 0.7 2.1 -1.3
H -0.9 1.4 -1.1
H -2.9 -2.5 0.2

Transition state (Å), 51.9 kcal/mol above it:
O 0.1 2.3 1.6
C 0.2 1.4 0.7
N 0.4 0.2 1.2
C 0.4 -0.9 0.3
C 0.7 -0.1 -1.1
C 0.2 1.3 -0.8
C -0.9 -1.6 0.2
C -1.9 -2.2 0.2
H 0.2 1.1 2.2
H 1.2 -1.6 0.5
H 0.2 -0.6 -1.9
H 1.8 -0.1 -1.2
H 0.8 2.1 -1.3
H -0.9 1.5 -1.1
H -2.9 -2.7 0.2

Product (Å), at 11.5 kcal/mol:
O 0.1 2.3 1.5
C 0.2 1.2 0.8
N 0.4 0.0 1.3
C 0.4 -1.0 0.2
C 0.7 -0.1 -1.1
C 0.2 1.3 -0.7
C -0.8 -1.7 0.1
C -1.9 -2.2 0.1
H 0.2 2.0 2.4
H 1.2 -1.7 0.3
H 0.2 -0.5 -2.0
H 1.7 -0.1 -1.3
H 0.7 2.1 -1.1
H -0.9 1.4 -1.0
H -2.8 -2.8 0.0

Changing bonds at start, saddle and product (Å; atoms numbered as listed): N3–H9 1.01, 1.32, 2.32; O1–H9 2.58, 1.37, 0.96


CN=C=C1[C@H](C)C[C@@H]1C#N → C/N=C1/[C@@H]2[C@H](C)C[C@]12C#N

Reactant (Å):
C -3.1 0.6 -0.8
N -2.5 -0.5 -0.2
C -1.3 -0.6 -0.1
C -0.0 -0.7 0.1
C 0.9 -0.3 1.2
C 0.7 1.1 1.9
C 2.1 -0.4 0.2
C 1.1 -1.2 -0.8
C 1.1 -0.8 -2.2
N 1.0 -0.4 -3.3
H -3.9 1.0 -0.2
H -2.4 1.4 -1.1
H -3.7 0.3 -1.7
H 1.0 -1.1 2.0
H -0.2 1.1 2.4
H 0.7 1.8 1.1
H 1.6 1.3 2.6
H 2.4 0.5 -0.2
H 3.0 -1.0 0.5
H 1.3 -2.3 -0.7

Transition state (Å), 75.6 kcal/mol above it:
C -2.6 0.8 -1.5
N -2.2 -0.2 -0.5
C -1.2 -0.5 -0.0
C -0.1 -1.1 0.5
C 0.9 -0.5 1.4
C 0.6 0.8 2.1
C 2.0 -0.4 0.3
C 1.3 -1.3 -0.8
C 0.8 -0.6 -1.9
N 0.4 -0.2 -2.9
H -3.5 1.4 -1.1
H -1.8 1.5 -1.7
H -2.9 0.3 -2.4
H 1.2 -1.2 2.2
H -0.3 0.7 2.7
H 0.3 1.5 1.3
H 1.4 1.2 2.6
H 2.1 0.6 -0.0
H 3.0 -0.8 0.6
H 0.2 -2.1 -0.0

Product (Å), at 9.3 kcal/mol:
C -2.0 1.2 -1.8
N -2.0 0.3 -0.6
C -0.9 -0.2 -0.3
C -0.2 -1.2 0.5
C 0.8 -0.6 1.4
C 0.3 0.3 2.5
C 1.5 0.1 0.2
C 0.5 -0.5 -0.8
C 0.8 -1.0 -2.1
N 1.1 -1.4 -3.1
H -2.4 2.1 -1.5
H -1.0 1.3 -2.2
H -2.6 0.7 -2.6
H 1.5 -1.4 1.8
H -0.2 -0.3 3.3
H -0.3 1.0 2.2
H 1.1 0.7 3.1
H 1.5 1.2 0.2
H 2.5 -0.2 0.0
H -0.6 -2.2 0.5

Bond lengths, start to saddle to product (Å; atoms in order): C8–H20 1.09, 1.53, 2.44; C3–C8 2.59, 2.71, 1.48; C4–H20 2.19, 1.15, 1.08